Easiest calculated reactions found for C=C=CCOC, by partner (electronic energies, gas phase; relative to separate molecules; ±0.6 kcal/mol)

| partner | products | barrier (kcal/mol) | reaction energy (kcal/mol) |
|---|---|---|---|
| methylborane | CB/C(C)=C\COC | -3.0 | -48.0 |
| formonitrile oxide | C=C1C=NOC1COC | 14.3 | -61.0 |
| imidazole | C=C1[C@@H](COC)[C@@H]2N=C[C@H]1N2 | 25.4 | -17.7 |
| hydrogen cyanide | C=C(C=N)/C=C\OC | 29.9 | -26.5 |
| ammonia | [CH2-]/C([NH3+])=C\COC | 32.2 | 27.8 |